Calculated reaction energies (gas phase, no zero-point energy; products apart; closed-shell steps only; machine-learned potential)

reaction, reaction energy (kcal/mol)
CNC(=O)/C(C)=N/OCN>>C=N.CNC(=O)/C(C)=N/O  21.2 ± 0.7
CNC(=O)/C(C)=N/OCN>>C=N.CNC(=O)C(C)N=O  42.5 ± 0.7
CCC(=O)OC#CSC#N>>CC=C=O.N#CSC=C=O  8.1 ± 0.7
CCC(=O)OC#CSC#N>>CCC(=O)OC1=[C-][S+]=C=N1  39.7 ± 2.1
C#C[C@@H](C)N[C@@H](C)OC>>C#CC(C)/N=C/C.CO  12.9 ± 0.6
C#C[C@@H](C)N[C@@H](C)OC>>CC=C=COC.CC=N  14.8 ± 0.6
C#C[C@@H](C)N[C@@H](C)OC>>C#CC(C)/N=C\C.CO  18.0 ± 0.6